Isomers by computed energy, kcal/mol (electronic energies, gas phase; best shapes found; from a machine-learned potential)

CC1C(C)(C)CCS1(=O)=O < C=CS(=O)(=O)CCC(C)C < CC1(C)CC=S(=O)(O)CC1 < CC1CCC=S(=O)(O)CC1 < C=CS(=O)(O)=CCC(C)C < C=CS1(=O)(O)CCC(C)C1 < C=C=S(=O)(O)CCC(C)C
0.0, 23.7 ± 0.7, 46.5 ± 0.7, 50.9 ± 0.7, 71.6 ± 0.7, 77.6 ± 0.7, 80.1 ± 0.7

---

C=C(O)C(F)(F)C#N < N=C1CC(=O)C1(F)F < C=C1OC(=N)C1(F)F < C=C(OC#N)C(F)F < N=C1OC(CF)=C1F
0.0, 8.7 ± 0.6, 12.4 ± 0.6, 14.5 ± 0.6, 33.1 ± 0.6

---

C=C1C/N=C(C)\C=C/O[SiH2]1 < C=C1C=NC(C)(/C=C/O)[SiH2]1 < C=C=CN1[C@H]2CO[SiH2][C@]21C < C=C1C[N+](/C=C/[O-])=C(C)[SiH2]1 < C=C1CN2[C@@H](C=O)[C@@]2(C)[SiH2]1 < C[C@@]12[SiH]=C3C[C@@H](O)[C@@H]1N2C3
0.0, 28.1 ± 0.7, 36.3 ± 0.7, 38.9 ± 0.7, 39.9 ± 0.7, 90.7 ± 2.1

---

PN1C=N/C(=C\S)OC1 < PN1CN=C(C=S)OC1 < O=CN(P)CN=C=CS < PN1CNC(=C=S)OC1
0.0, 7.2 ± 0.7, 7.8 ± 0.7, 28.4 ± 0.7